Loss of isocyanic acid: 4 computed examples (gas phase, electronic energies; products apart; closed-shell steps only; ±0.7 kcal/mol)

(reaction energy, barrier; kcal/mol)
- N#COC(=P)C(N)=O → N=C=O.NC(=O)C#P: -19, 28
- O=C=NC(=O)C=C1CCC1 → N=C=O.O=C=C=C1CCC1: +43, 63
- CCN(N)C(C)(O)C(N)=O → CCN(N)C(C)O.N=C=O: +21, 102
- O=C=NC(=O)C=C1CCC1 → N=C=O.O=C=CC1=CCC1: +31, 57